Calculated reactions and barriers (electronic energies, gas phase; reactants and products apart; closed-shell steps only; machine-learned potential)

C[S:1][C:2](C)(C)[CH2:3]CO → C[C:2](C)=[CH:3]CO.C[SH:1] (loss of methanethiol): broken S1-C2, C3-H4; formed S1-H4; Ea = 285 ± 2 kJ/mol, ΔE = 94 ± 2 kJ/mol

C[S:1][C:2](C)(CCO)[CH3:3] → C[C:2](CCO)=[CH2:3].C[SH:1] (loss of methanethiol): broken S1-C2, C3-H4; formed S1-H4; Ea = 287 ± 2 kJ/mol, ΔE = 91 ± 2 kJ/mol

CSC(C)(C)[CH2:1][CH2:2][OH:3] → CSC(C)(C)[CH:1]=[CH2:2].[OH2:3] (loss of water): broken C1-H4, C2-O3; formed O3-H4; Ea = 293 ± 2 kJ/mol, ΔE = 44 ± 2 kJ/mol

CSC(C)(C)[CH2:1][CH2:2][OH:3] → CSC(C)(C)[CH3:1].[CH2:2]=[O:3] (loss of formaldehyde): broken C1-C2, O3-H4; formed C1-H4; Ea = 397 ± 2 kJ/mol, ΔE = 74 ± 2 kJ/mol

CC(C)(C[CH2:2][OH:3])S[CH3:1] → CC1(C)C[CH2:2][CH2:1]S1.[OH2:3] (loss of water): broken C1-H4, C2-O3; formed C1-C2, O3-H4; Ea = 409 ± 9 kJ/mol, ΔE = -38 ± 2 kJ/mol

CSC(C)(C)[CH2:1][CH2:2][OH:3] → CSC(C)(C)[CH:1]([CH3:2])[OH:3] (rearrangement): broken C1-H4, C2-O3; formed C1-O3, C2-H4; Ea = 413 ± 2 kJ/mol, ΔE = -21 ± 2 kJ/mol

CC/C(=N/C=[CH:2]/O)[NH2:1] → CCC(/N=C\[CH2:2]O)=[NH:1] ([1,5] hydrogen shift): broken N1-H3; formed C2-H3; Ea = 149 ± 2 kJ/mol, ΔE = 15 ± 2 kJ/mol

OCOC(=[O:1])[OH:2].SNC#C[C:4]#[N:3] → OCOC([O:1][C:4](C#CNS)=[NH:3])=[O:2] (addition): broken O2-H5; formed O1-C4, H5-N3; Ea = 116 ± 4 kJ/mol, ΔE = 9 ± 4 kJ/mol

CC/[C:1](Cl)=[N:2]\Br.Cl[C@H]1C2=C[C@@]21[OH:3] → CC[C@@:1](Cl)([NH:2]Br)[O:3][C@]12C=C1[C@@H]2Cl (addition): broken O3-H4; formed C1-O3, N2-H4; Ea = 80 ± 4 kJ/mol, ΔE = -50 ± 4 kJ/mol

CC/[C:1](Cl)=[N:2]\Br.O[C@@]12C(=[CH:3]1)[C@@H:4]2Cl → CC[C@@H:1](Cl)[N:2](Br)[C@H:3]1C2=[C:4](Cl)[C@]21O (addition): broken C4-H5; formed C1-H5, N2-C3; Ea = 115 ± 4 kJ/mol, ΔE = -39 ± 4 kJ/mol